Retro-[2+2] cycloaddition: 6 computed examples (electronic energies, gas phase; products apart; closed-shell steps only; machine-learned potential, ±0.5 kcal/mol)

(reaction energy; kcal/mol)
ON[C@H]1O[C@@H](O)S1 | O=CNO.OC=S | -4.1
C[C@H]1C[C@]2(CS2)O1 | C=CC.O=C1CS1 | +11.0
C[C@H]1CO[C@]1(C)CN | C/C=C(\C)CN.C=O | +16.1
CCCC1(C)CCN1 | C=C.CCCC(C)=N | +10.0
O=C=C=CC1CCO1 | C=C.O=C=C=CC=O | +9.0
CC[C@]1(C)CS[C@]1(C)O | C=C(C)CC.CC(O)=S | +11.2